Lowest calculated barriers found (gas phase, electronic energies; products apart; closed-shell steps only)

**CCC(CSC)C(C)C**
  C=S.CCC(C)C(C)C   Ea = 76 ± 2 kcal/mol, energy change +24 ± 1 kcal/mol
  CCC=C(C)C.CSC   Ea = 105 ± 1 kcal/mol, energy change +19 ± 1 kcal/mol
  CC/C=C/SC.CCC   Ea = 106 ± 1 kcal/mol, energy change +20 ± 1 kcal/mol

**CCC(=O)C(C)(N)SC**
  C=S.CC/C(O)=C(\C)N   Ea = 43 ± 1 kcal/mol, energy change +38 ± 1 kcal/mol
  C=S.CC/C(O)=C(/C)N   Ea = 44 ± 1 kcal/mol, energy change +42 ± 1 kcal/mol
  CC[C@]1(O)N[C@@]1(C)SC   Ea = 62 ± 1 kcal/mol, energy change +23 ± 1 kcal/mol
  C=C(SC)C(=O)CC.N   Ea = 71 ± 1 kcal/mol, energy change +21 ± 1 kcal/mol  (loss of ammonia)
  C/C=C(\O)C(C)(N)SC   Ea = 76 ± 1 kcal/mol, energy change +12 ± 1 kcal/mol  ([1,3] hydrogen shift)